Computed activation energies (gas phase, no zero-point energy; machine-learned potential, ±0.5 kcal/mol)

reaction, barrier (kcal/mol)
[O-]CCCC(Cl)Cl -> OCCC[C-](Cl)Cl | 5.4
[O-]CCCC(Cl)Cl -> ClC1CCCO1.[Cl-] | 14.3
[O-]CCCC(Cl)Cl -> OCC/C=C/Cl.[Cl-] | 14.3
[O-]CCCC(Cl)Cl -> OC[CH-]CC(Cl)Cl | 40.4